Calculated reaction path (gas phase, no zero-point energy; ±0.02 eV)

C=C1COC12CS2 → C1OC2=C1CSC2 ([1,3] shift of a group)

Reactant (Å):
C -0.38 -1.14 -1.44
C -0.23 -0.07 -0.66
C -0.29 1.43 -0.80
O 0.00 1.56 0.62
C 0.04 0.16 0.78
C 0.98 -0.49 1.71
S -0.78 -0.67 2.17
H -0.58 -1.04 -2.49
H -0.31 -2.13 -1.02
H 0.48 1.88 -1.41
H -1.27 1.84 -1.05
H 1.55 0.17 2.34
H 1.47 -1.39 1.38

Transition state (Å), 1.87 eV above it:
C -0.48 -1.10 -1.08
C 0.23 0.05 -0.87
C -0.05 1.54 -0.94
O 0.57 1.65 0.41
C 0.67 0.32 0.43
C 0.67 -0.57 1.58
S -1.13 -1.05 1.60
H -1.32 -1.16 -1.75
H -0.09 -2.03 -0.70
H 0.49 2.15 -1.66
H -1.10 1.82 -0.85
H 0.91 -0.06 2.51
H 1.31 -1.44 1.43

Product (Å), at 0.00 eV:
C -0.91 -1.12 -0.67
C -0.17 0.16 -0.58
C 0.27 1.54 -1.05
O 1.04 1.66 0.21
C 0.55 0.39 0.50
C 0.63 -0.57 1.62
S -0.46 -1.91 0.95
H -1.99 -1.01 -0.72
H -0.57 -1.77 -1.48
H 0.94 1.59 -1.90
H -0.50 2.31 -1.09
H 0.22 -0.20 2.55
H 1.63 -0.96 1.78

Changing bonds at start, saddle and product (Å; atoms numbered as listed): C5-S7 1.81, 2.55, 2.56; C1-S7 3.66, 2.76, 1.86


C/C=C(\F)CCCC → C=C(F)CC.C=CC (loss of propene)

Reactant (Å):
C -0.12 -1.51 2.81
C -0.22 -1.34 1.33
C -1.03 -0.50 0.70
F -1.84 0.32 1.43
C -1.18 -0.27 -0.76
C -0.80 1.16 -1.18
C 0.64 1.54 -0.84
C 1.68 0.69 -1.58
H -0.82 -0.84 3.32
H -0.35 -2.53 3.10
H 0.88 -1.29 3.16
H 0.40 -1.96 0.69
H -2.22 -0.45 -1.04
H -0.57 -1.00 -1.29
H -1.48 1.86 -0.70
H -0.96 1.26 -2.26
H 0.80 1.44 0.23
H 0.79 2.59 -1.09
H 1.60 -0.36 -1.32
H 2.69 1.02 -1.34
H 1.54 0.78 -2.66

Transition state (Å), 2.64 eV above it:
C 0.37 -0.58 2.55
C 0.01 -0.79 1.10
C -1.34 -0.75 0.69
F -2.19 -0.05 1.49
C -1.66 -0.76 -0.66
C -0.79 0.93 -1.34
C 0.47 1.15 -0.76
C 1.72 0.67 -1.46
H -0.17 0.27 2.97
H 0.13 -1.46 3.16
H 1.44 -0.39 2.65
H 0.57 -1.58 0.61
H -2.68 -0.61 -0.95
H -1.10 -1.47 -1.26
H -1.59 1.61 -1.08
H -0.82 0.57 -2.36
H 0.40 0.20 0.41
H 0.57 2.01 -0.11
H 1.55 -0.30 -1.93
H 2.55 0.56 -0.77
H 2.03 1.37 -2.24

Product (Å), at 1.00 eV:
C 0.22 -1.17 2.61
C 0.05 -0.91 1.12
C -1.38 -0.91 0.71
F -2.08 0.07 1.32
C -2.01 -1.72 -0.13
C -0.57 1.62 -1.56
C 0.65 2.06 -1.27
C 1.91 1.43 -1.78
H -0.31 -0.43 3.20
H -0.17 -2.15 2.88
H 1.27 -1.14 2.89
H 0.57 -1.67 0.53
H -3.06 -1.61 -0.33
H -1.45 -2.51 -0.62
H -1.45 2.10 -1.15
H -0.72 0.76 -2.20
H 0.47 0.06 0.86
H 0.76 2.92 -0.63
H 1.69 0.60 -2.45
H 2.53 1.06 -0.96
H 2.52 2.16 -2.33

Changing bonds at start, saddle and product (Å; atoms numbered as listed): C5-C6 1.53, 2.02, 3.91; C7-H17 1.09, 1.50, 2.93; C2-H17 3.16, 1.28, 1.09